Computed barriers for different R in [R]C=C=O with acetic acid (addition) (gas phase, no zero-point energy; relative to separate molecules; lowest routes found)

R = chloromethyl: CC(=O)O.O=C=CCCl → CC(=O)OC(=O)CCCl

| R | barrier (kcal/mol) | reaction energy (kcal/mol) |
|---|---|---|
| amino | 10.9 ± 0.6 | -30.4 ± 0.6 |
| chloromethyl | 11.9 ± 0.6 | -26.2 ± 0.6 |
| acetoxy | 10.2 ± 0.4 | -33.2 ± 0.4 |
| dimethylphosphino | 15.2 ± 0.7 | -20.9 ± 0.7 |
| oxiranyl | 12.7 ± 0.4 | -25.2 ± 0.4 |
| formyl | 12.5 ± 0.4 | -18.2 ± 0.4 |
| cyano | 10.5 ± 0.6 | -23.3 ± 0.6 |
| bromo | 9.4 ± 0.6 | -29.9 ± 0.6 |
| H | 13.4 ± 0.3 | -25.2 ± 0.3 |
| allyl | 13.2 ± 0.4 | -26.5 ± 0.4 |
| hydroxy | 5.9 ± 0.3 | -38.2 ± 0.3 |
| hydroxymethyl | 13.1 ± 0.4 | -27.3 ± 0.4 |